Lowest calculated barriers found (electronic energies, gas phase; reactants and products apart; closed-shell steps only; machine-learned potential)

**NC1COC(Br)=C1CO**
1. C/C(N)=C(/CO)C(=O)Br; barrier 58.5 ± 0.6 kcal/mol, ΔE = -24.9 ± 0.6 kcal/mol
2. C=C1[C@@H](N)CO[C@@]1(O)Br; barrier 63.6 ± 0.6 kcal/mol, ΔE = -9.7 ± 0.7 kcal/mol
3. N.OCc1ccoc1Br; barrier 65.5 ± 0.6 kcal/mol, ΔE = +0.7 ± 0.6 kcal/mol
4. C=[O+][C-](Br)/C(=C\N)CO; barrier 68.2 ± 0.7 kcal/mol, ΔE = +57.2 ± 0.7 kcal/mol
5. C=O.NC1C=C(Br)OC1; barrier 76.1 ± 2.1 kcal/mol, ΔE = +21.6 ± 0.6 kcal/mol
6. OC[C@@]12N[C@@H]1CO[C@H]2Br; barrier 86.5 ± 0.6 kcal/mol, ΔE = +3.8 ± 0.6 kcal/mol
7. CO/C(Br)=C(\C=N)CO; barrier 105.2 ± 0.6 kcal/mol, ΔE = +10.7 ± 0.6 kcal/mol
**CC1=CN1C.CN1CC1=O**
1. CN1[C@@H]2[C@@]1(C)O[C@]21CN1C; barrier 19.0 ± 0.7 kcal/mol, ΔE = -45.0 ± 0.7 kcal/mol
**C[CH+]CCC#N**
1. C=CCCC#[NH+]; barrier 4.4 ± 0.4 kcal/mol, ΔE = -21.0 ± 0.4 kcal/mol
2. CC1CC#[N+]C1; barrier 22.2 ± 0.4 kcal/mol, ΔE = +12.3 ± 0.4 kcal/mol
3. C/C=C/CC#[NH+]; barrier 30.2 ± 0.4 kcal/mol, ΔE = -22.3 ± 0.4 kcal/mol
4. CC/C=C\C#[NH+]; barrier 51.0 ± 0.4 kcal/mol, ΔE = -25.2 ± 0.4 kcal/mol
**C=CC(C=S)CN=C**
1. C=NCC/C=C/C=S; barrier 26.9 ± 0.6 kcal/mol, ΔE = -7.5 ± 0.6 kcal/mol
2. C=C/C=C/SCN=C; barrier 27.5 ± 0.6 kcal/mol, ΔE = -2.4 ± 0.6 kcal/mol
3. C=CC1C=NCSC1; barrier 48.4 ± 0.6 kcal/mol, ΔE = -20.3 ± 0.6 kcal/mol
4. C=C/C=C/N=C.C=S; barrier 55.7 ± 0.6 kcal/mol, ΔE = +19.8 ± 0.6 kcal/mol
5. C=C=CC=S.C=NC; barrier 61.0 ± 0.6 kcal/mol, ΔE = +29.5 ± 0.6 kcal/mol
**C/N=C(C)\C(C)=C\[SiH3]**
1. C=N/C(C)=C(/C)C[SiH3]; barrier 37.9 ± 0.6 kcal/mol, ΔE = +1.5 ± 0.6 kcal/mol
**OC[C@@H]1C[C@H](F)CP1**
1. F.OCC1CC=CP1; barrier 57.6 ± 0.6 kcal/mol, ΔE = +13.5 ± 0.6 kcal/mol
2. F.OCC1C=CCP1; barrier 60.4 ± 0.6 kcal/mol, ΔE = +12.6 ± 0.6 kcal/mol
3. C=C1CC(F)CP1.O; barrier 67.9 ± 0.6 kcal/mol, ΔE = +11.0 ± 0.6 kcal/mol
4. OC[C@@H]1CC[C@H](F)P1; barrier 84.2 ± 0.6 kcal/mol, ΔE = +5.0 ± 0.6 kcal/mol
5. O=CCCC(F)CP; barrier 92.0 ± 0.6 kcal/mol, ΔE = +10.4 ± 0.6 kcal/mol
6. C=O.FC1CCPC1; barrier 93.3 ± 0.6 kcal/mol, ΔE = +19.1 ± 0.6 kcal/mol